Calculated reaction energies (gas phase, electronic energies; products apart; ±0.6 kcal/mol)

CCC(=O)SN(O)CC

| product | reaction energy (kcal/mol) |
|---|---|
| CCC(O)=S.CCN=O | 18.8 |
| C/C=N\O.CCC(O)=S | 3.1 |
| CCN1OC(O)(CC)S1 | 16.1 |
| CCC(=O)S.CCN=O | 16.4 |